Lowest calculated barriers found (gas phase, no zero-point energy; products apart; closed-shell steps only)

Start: N#CCC(C=O)Cc1ccccc1

| product | barrier (kcal/mol) | reaction energy (kcal/mol) | kind |
|---|---|---|---|
| O[C@H]1N=C=C[C@H]1Cc1ccccc1 | 87 ± 1 | +78 ± 2 |  |
| N=C1CC1(C=O)Cc1ccccc1 | 95 ± 1 | +35 ± 1 |  |

Start: O=CC(CS)c1ccc(F)cc1

| product | barrier (kcal/mol) | reaction energy (kcal/mol) | kind |
|---|---|---|---|
| C=S.O/C=C/c1ccc(F)cc1 | 41 ± 1 | +33 ± 1 |  |
| O=C[C@H]1CS[C@]12C=CC(F)=CC2 | 66 ± 2 | +30 ± 1 |  |
| O=C[C@H]1CS[C@@H]2C=C(F)C=C[C@@H]12 | 69 ± 2 | +21 ± 1 |  |
| O/C=C(\CS)c1ccc(F)cc1 | 72 ± 1 | +4 ± 1 | [1,3] hydrogen shift |
| O=C[C@H]1CS[C@@H]2CC(F)=CC=C12 | 77 ± 1 | +15 ± 1 |  |
| O=C[C@H]1CS[C@H]2CC(F)=CC=C12 | 77 ± 1 | +15 ± 1 |  |
| C=S.O=CCc1ccc(F)cc1 | 81 ± 1 | +27 ± 1 |  |
| O=C/C(CS)=C1\C=CC(F)=CC1 | 93 ± 1 | +26 ± 1 | [1,3] hydrogen shift |

Start: O=CCCC1CC1

| product | barrier (kcal/mol) | reaction energy (kcal/mol) | kind |
|---|---|---|---|
| C=C1CC1.C=CO | 71 ± 1 | +43 ± 1 |  |
| O/C=C/CC1CC1 | 71 ± 1 | +9 ± 1 | [1,3] hydrogen shift |
| C=C(C)CCC=O | 72 ± 2 | -8 ± 1 |  |
| CC/C=C/CC=O | 78 ± 2 | -7 ± 1 |  |
| O[C@H]1CC[C@@H]2C[C@@H]21 | 84 ± 1 | -4 ± 1 |  |